Calculated reactions (gas phase, electronic energies)

From CC1CC(CN)=N1
* C=C(CN)/N=C/C, barrier 147 ± 2 kJ/mol
* C=CC.N#CCN, barrier 228 ± 9 kJ/mol
* C[C@H]1C[C@]2(CN2)N1, barrier 267 ± 2 kJ/mol
* CC1C/C(=C\N)N1, barrier 305 ± 2 kJ/mol
* C=C1CC(C)=N1.N, barrier 321 ± 2 kJ/mol